Computed reactant, transition state and product (electronic energies, gas phase; ±0.02 eV)

COC(C)(C)C(C)(C)O → C=C(C)C(C)(C)O.CO (loss of methanol)

Reactant (Å):
C -0.97 -0.71 2.31
O -0.17 -0.78 1.16
C -0.28 0.33 0.25
C -1.73 0.51 -0.21
C 0.22 1.62 0.90
C 0.63 -0.08 -0.93
C 2.07 -0.28 -0.49
C 0.13 -1.34 -1.63
O 0.56 1.02 -1.85
H -2.04 -0.79 2.08
H -0.69 -1.56 2.93
H -0.80 0.20 2.88
H -2.17 -0.44 -0.50
H -2.33 0.95 0.59
H -1.75 1.19 -1.06
H 1.17 1.45 1.40
H -0.50 1.98 1.64
H 0.34 2.38 0.14
H 2.14 -1.04 0.29
H 2.50 0.65 -0.12
H 2.67 -0.61 -1.34
H -0.85 -1.18 -2.08
H 0.83 -1.62 -2.42
H 0.06 -2.17 -0.92
H 1.10 0.79 -2.61

Transition state (Å), 2.92 eV above it:
C -0.88 -1.26 2.17
O 0.17 -0.68 1.45
C -0.18 0.78 0.13
C -1.67 0.82 0.07
C 0.49 1.69 0.98
C 0.53 0.13 -1.06
C 2.02 -0.08 -0.82
C -0.11 -1.17 -1.50
O 0.34 1.13 -2.08
H -1.48 -1.90 1.51
H -0.49 -1.88 2.98
H -1.54 -0.50 2.61
H -2.12 -0.17 -0.01
H -2.08 1.32 0.95
H -1.95 1.39 -0.81
H 0.52 0.55 1.70
H -0.12 2.43 1.47
H 1.50 1.99 0.73
H 2.18 -0.74 0.02
H 2.53 0.86 -0.64
H 2.46 -0.53 -1.71
H -1.15 -1.02 -1.78
H 0.42 -1.56 -2.37
H -0.05 -1.91 -0.70
H 0.77 0.81 -2.88

Product (Å), at 0.59 eV:
C -0.79 -1.83 2.54
O 0.50 -1.38 2.16
C -0.23 1.13 -0.12
C -1.72 1.30 -0.27
C 0.41 1.63 0.94
C 0.48 0.38 -1.23
C 1.99 0.43 -1.12
C 0.02 -1.08 -1.28
O 0.07 1.05 -2.43
H -1.48 -1.83 1.70
H -0.67 -2.85 2.89
H -1.21 -1.23 3.35
H -2.23 0.33 -0.31
H -2.13 1.87 0.56
H -1.94 1.81 -1.20
H 0.41 -0.49 1.81
H -0.14 2.15 1.72
H 1.48 1.55 1.06
H 2.34 -0.10 -0.23
H 2.34 1.46 -1.09
H 2.43 -0.06 -1.99
H -1.06 -1.14 -1.45
H 0.52 -1.59 -2.09
H 0.26 -1.59 -0.35
H 0.45 0.57 -3.17

Bond lengths, start to saddle to product (Å; atoms in order): O2–C3 1.43, 2.00, 3.47; C5–H16 1.09, 1.35, 2.29; O2–H16 2.61, 1.30, 0.96


CC(C)C(C)(C#N)N=N → C/C(C#N)=N/N.C=CC (loss of propene)

Reactant (Å):
C -1.91 -0.32 0.00
C -0.66 0.50 0.28
C -0.55 1.66 -0.71
C 0.61 -0.39 0.29
C 1.89 0.41 0.51
C 0.48 -1.38 1.37
N 0.37 -2.10 2.27
N 0.74 -1.01 -1.05
N 0.84 -2.25 -1.02
H -2.80 0.30 0.11
H -2.00 -1.16 0.69
H -1.90 -0.72 -1.02
H -0.73 0.91 1.29
H 0.26 2.34 -0.46
H -0.40 1.29 -1.72
H -1.48 2.23 -0.70
H 1.80 1.03 1.40
H 2.73 -0.27 0.64
H 2.08 1.05 -0.35
H 0.94 -2.55 -2.00

Transition state (Å), 2.03 eV above it:
C -1.80 -0.48 -0.02
C -0.84 0.50 0.31
C -0.66 1.67 -0.61
C 0.96 -0.47 0.26
C 2.04 0.53 0.59
C 0.67 -1.41 1.33
N 0.44 -2.12 2.21
N 0.89 -0.89 -1.02
N 0.04 -1.87 -1.17
H -2.45 -0.27 -0.85
H -2.23 -1.07 0.78
H -1.00 -1.46 -0.62
H -0.67 0.69 1.37
H 0.25 2.23 -0.41
H -0.63 1.33 -1.65
H -1.51 2.34 -0.50
H 1.72 1.20 1.39
H 2.94 0.02 0.91
H 2.26 1.11 -0.30
H -0.13 -1.98 -2.17

Product (Å), at 0.53 eV:
C -2.34 -0.31 0.08
C -1.51 0.71 0.27
C -1.14 1.71 -0.77
C 1.52 -0.60 0.32
C 2.39 0.54 0.73
C 0.92 -1.42 1.35
N 0.40 -2.10 2.13
N 1.29 -0.84 -0.92
N 0.53 -1.91 -1.25
H -2.83 -0.46 -0.87
H -2.56 -1.01 0.88
H -0.15 -2.20 -0.56
H -1.05 0.83 1.25
H -0.08 1.66 -1.01
H -1.70 1.54 -1.69
H -1.35 2.73 -0.43
H 1.83 1.25 1.34
H 3.24 0.20 1.31
H 2.75 1.04 -0.17
H 0.14 -1.79 -2.17

Bond lengths, start to saddle to product (Å; atoms in order): C1–H12 1.09, 1.40, 2.96; C2–C4 1.55, 2.04, 3.30; N9–H12 3.14, 1.25, 1.01


O=C=C1C(=O)C2=C1S2 → O=C1C([S-])=C=C1C#[O+] (ring opening)

Reactant (Å):
O 0.33 -1.04 2.73
C 0.17 -0.51 1.72
C 0.04 0.09 0.55
C 0.90 0.23 -0.65
O 1.98 -0.10 -1.03
C -0.34 0.94 -1.33
C -1.08 0.73 -0.20
S -1.88 0.14 -1.71

Transition state (Å), 0.11 eV above it:
O 0.38 -1.04 2.73
C 0.21 -0.50 1.73
C 0.05 0.09 0.56
C 0.88 0.20 -0.66
O 1.95 -0.10 -1.06
C -0.42 0.85 -1.27
C -1.09 0.86 -0.06
S -1.82 0.13 -1.87

Product (Å), at -0.83 eV:
O 0.97 -0.13 2.96
C 0.52 -0.02 1.92
C 0.03 0.10 0.67
C 0.57 -0.23 -0.72
O 1.56 -0.68 -1.20
C -0.80 0.32 -1.18
C -1.23 0.60 0.26
S -1.49 0.52 -2.61

Bond lengths, start to saddle to product (Å; atoms in order): C7–S8 1.81, 2.08, 2.88